Easiest reactions found, calculated (electronic energies, gas phase; reactants and products apart; from a machine-learned potential)

Reactions of N.O=C1C=C(F)C(=O)N1
- NC1(O)NC(=O)C=C1F: reaction energy -2 ± 1 kcal/mol   Ea = 37 ± 1 kcal/mol
- NC(=O)/C=C(/F)C(N)=O: reaction energy -13 ± 1 kcal/mol   Ea = 47 ± 1 kcal/mol
- NC1(F)C=C(O)NC1=O: reaction energy -2 ± 1 kcal/mol   Ea = 66 ± 1 kcal/mol

Reactions of N=C=NCCO
- NC1=NCCO1: reaction energy -20 ± 1 kcal/mol   Ea = 48 ± 1 kcal/mol
- C=CO.N#CN: reaction energy 11 ± 1 kcal/mol   Ea = 54 ± 1 kcal/mol
- N=C1NCCO1: reaction energy -17 ± 1 kcal/mol   Ea = 62 ± 1 kcal/mol
- C=NC=N.C=O: reaction energy 28 ± 1 kcal/mol   Ea = 63 ± 1 kcal/mol
- N#CNCCO: reaction energy -4 ± 1 kcal/mol   Ea = 81 ± 1 kcal/mol
- C=O.CN=C=N: reaction energy 21 ± 1 kcal/mol   Ea = 88 ± 2 kcal/mol

Reactions of CCC(C)(CC)OC=S
- C=C(CC)CC.O=CS: reaction energy 14 ± 1 kcal/mol   Ea = 36 ± 1 kcal/mol
- C/C=C(\C)CC.O=CS: reaction energy 13 ± 1 kcal/mol   Ea = 38 ± 1 kcal/mol
- CCC(C)CC.O=C=S: reaction energy -20 ± 1 kcal/mol   Ea = 63 ± 2 kcal/mol
- CC=S.CCC(=O)CC: reaction energy 11 ± 1 kcal/mol   Ea = 84 ± 1 kcal/mol
- CCC1(C)CCC(=S)O1.[H][H]: reaction energy 10 ± 1 kcal/mol   Ea = 89 ± 1 kcal/mol

Reactions of C=CC=C.N=C=NCCl
- N=C1CC=CCN1CCl: reaction energy -40 ± 1 kcal/mol   Ea = 32 ± 1 kcal/mol
- C=CCCN(C#N)CCl: reaction energy -21 ± 1 kcal/mol   Ea = 33 ± 1 kcal/mol
- C=CCCC(=N)/N=C/Cl: reaction energy -21 ± 1 kcal/mol   Ea = 35 ± 1 kcal/mol
- C=CC(Cl)CC(=N)N=C: reaction energy -18 ± 1 kcal/mol   Ea = 39 ± 2 kcal/mol